[R]CC(=O)OC=C ([1,3] shift of a group): computed barriers for 8 substituents R (electronic energies, gas phase; closed-shell steps only; lowest routes found)

R = ethyl: C=COC(=O)CCC → CCCC(=O)CC=O

| R | barrier (kJ/mol) | reaction energy (kJ/mol) |
|---|---|---|
| bromo | 216 ± 2 | -5 ± 2 |
| 2-hydroxyethyl | 250 ± 2 | 11 ± 2 |
| methyl | 237 ± 1 | 6 ± 1 |
| hydroxy | 223 ± 1 | 1 ± 1 |
| ethyl | 237 ± 2 | 6 ± 1 |
| methoxymethyl | 242 ± 2 | 5 ± 2 |
| cyanomethyl | 249 ± 3 | 4 ± 3 |
| mercapto | 235 ± 2 | -3 ± 2 |